Calculated reactions, lowest barriers found (gas phase, electronic energies; relative to separate molecules; ±0.8 kcal/mol)

BC(C)OC=C.CNC#CPC

| product | barrier (kcal/mol) | reaction energy (kcal/mol) | kind |
|---|---|---|---|
| BC(C)OCCC(=C=NC)PC | 30.3 | -32.6 | addition |
| C=COC(C)[BH2-]C(/C=P\C)=[NH+]/C | 44.2 | -43.7 | addition |